Computed activation energies (electronic energies, gas phase; relative to separate molecules; closed-shell steps only; from a machine-learned potential)

{"reactant": "OC1(CS)CC1", "reactions_kcal_mol": [{"product": "CCC(=O)CS", "barrier": 42.4, "error": 0.5}, {"product": "O.SC=C1CC1", "barrier": 77.7, "error": 0.4, "type": "loss of water"}, {"product": "O.SCC1=CC1", "barrier": 84.6, "error": 0.4, "type": "loss of water"}, {"product": "CS.O=C1CC1", "barrier": 100.2, "error": 0.4, "type": "loss of methanethiol"}]}

---

{"reactant": "O=CC(F)OC1CCC1", "reactions_kcal_mol": [{"product": "O/C=C/F.O=C1CCC1", "barrier": 62.5, "error": 0.6}, {"product": "O/C=C\\F.O=C1CCC1", "barrier": 63.7, "error": 0.6}, {"product": "F.O=C=COC1CCC1", "barrier": 69.3, "error": 0.7, "type": "loss of hydrogen fluoride"}, {"product": "O/C=C(/F)OC1CCC1", "barrier": 79.3, "error": 0.6, "type": "[1,3] hydrogen shift"}, {"product": "O=CCCCO/C=C/F", "barrier": 82.3, "error": 2.1}]}

---

{"reactant": "C/C=C(\\Cl)[S+](C)[BH2-]/N=C/Cl", "reactions_kcal_mol": [{"product": "C/C=C(\\Cl)S[BH2-]/[N+](C)=C/Cl", "barrier": 54.6, "error": 0.7, "type": "[1,3] shift of a group"}]}

---

{"reactant": "COC(C)C(Cl)(Cl)CO", "reactions_kcal_mol": [{"product": "COC(C)/C(Cl)=C/O.Cl", "barrier": 57.6, "error": 0.6, "type": "loss of hydrogen chloride"}, {"product": "CO[C@H](C)[C@](O)(Cl)CCl", "barrier": 67.1, "error": 0.6}, {"product": "C=CC(Cl)(Cl)CO.CO", "barrier": 73.0, "error": 0.6, "type": "loss of methanol"}, {"product": "C=O.COC(C)C(Cl)Cl", "barrier": 98.6, "error": 0.6, "type": "loss of formaldehyde"}]}

---

{"reactant": "NC(=O)/C=C\\Cl.NC(O)CC=S", "reactions_kcal_mol": [{"product": "NC1=C[C@H](Cl)S[C@@H](C[C@H](N)O)O1", "barrier": 18.9, "error": 0.8, "type": "[4+2] cycloaddition"}, {"product": "N/C(O)=C/[C@H](Cl)O[C@@H](N)CC=S", "barrier": 32.5, "error": 0.8, "type": "addition"}, {"product": "NC(=O)C[C@H](Cl)S/C=C\\[C@H](N)O", "barrier": 33.7, "error": 0.8, "type": "addition"}, {"product": "N=C(/C=C\\Cl)O[C@H](S)C[C@@H](N)O", "barrier": 34.2, "error": 0.9, "type": "addition"}, {"product": "N/C(O)=C/[C@H](Cl)[C@@](N)(O)CC=S", "barrier": 60.8, "error": 0.8, "type": "addition"}]}

---

{"reactant": "CC1=CC(C)=C2CCC12C", "reactions_kcal_mol": [{"product": "C=C1C(C)=C[C@]2(C)C[C@]12C", "barrier": 44.1, "error": 2.0, "type": "[1,5] shift of a group"}, {"product": "CC1=CC(C)(C)C2=C1CC2", "barrier": 53.0, "error": 0.4, "type": "[1,5] shift of a group"}, {"product": "CC1=C[C@H](C)[C@@]2(C)[C@@H]3C[C@@]132", "barrier": 73.5, "error": 0.4}]}

---

{"reactant": "OCCCc1cccc(Br)c1", "reactions_kcal_mol": [{"product": "BrC1=CC=CC2(CCCO2)C1", "barrier": 68.6, "error": 0.8}, {"product": "BrC1=CC2(CC=C1)CCCO2", "barrier": 70.1, "error": 0.8}, {"product": "BrC1=C[C@H]2CCCO[C@@H]2C=C1", "barrier": 85.6, "error": 0.8}, {"product": "C=O.CCc1cccc(Br)c1", "barrier": 93.3, "error": 0.8, "type": "loss of formaldehyde"}, {"product": "[Br-].[OH+]=CCCc1ccccc1", "barrier": 97.3, "error": 2.1, "type": "loss of bromide"}]}

---

{"reactant": "CN(C)C=C=C(N)C(Cl)=C=O", "reactions_kcal_mol": [{"product": "CN(C)C1=CC(N)=C(Cl)C1=O", "barrier": 25.3, "error": 0.8}, {"product": "CN(C)/C=C/C(=N)C(Cl)=C=O", "barrier": 43.6, "error": 0.8, "type": "[1,3] hydrogen shift"}, {"product": "CN(C)/C=C\\C1=C(Cl)C(=O)N1", "barrier": 52.7, "error": 0.8}, {"product": "CN(C)C=C=C1NC(=O)C1Cl", "barrier": 68.5, "error": 0.8}]}

---

{"reactant": "C=CSF.Cc1csc(N)c1", "reactions_kcal_mol": [{"product": "CC1=C[C@]2(N)C[C@H](SF)[C@H]1S2", "barrier": 23.8, "error": 0.8, "type": "[4+2] cycloaddition"}, {"product": "CC1=C[C@]2(N)C[C@@H](SF)[C@H]1S2", "barrier": 24.3, "error": 0.8, "type": "[4+2] cycloaddition"}, {"product": "CC1=CSC(=N)[C@H]1[C@H](C)SF", "barrier": 28.2, "error": 0.8, "type": "addition"}, {"product": "CC1=CSC(=N)C1CCSF", "barrier": 30.4, "error": 0.8, "type": "addition"}, {"product": "CC1=CSC(=N)[C@H]1[C@@H](C)SF", "barrier": 33.2, "error": 0.8, "type": "addition"}, {"product": "CC12C=C(N)SC1[S+](F)[CH-]C2", "barrier": 34.7, "error": 2.2, "type": "[3+2] cycloaddition"}]}

---

{"reactant": "CSc1cccc(C)c1", "reactions_kcal_mol": [{"product": "CSC1=C[C@H]2C[C@H]2C=C1", "barrier": 87.4, "error": 2.1}, {"product": "CC1=CC2(C=CC1)CS2", "barrier": 87.6, "error": 0.6}]}